Lowest calculated barriers found (electronic energies, gas phase; reactants and products apart; closed-shell steps only; from a machine-learned potential)

Start: CC#C/C=C/C(C)=O.Oc1ccccc1

| product | barrier (kJ/mol) | reaction energy (kJ/mol) |
|---|---|---|
| C/C=C(\C=C\C(C)=O)Oc1ccccc1 | 228 ± 3 | -112 ± 3 |

Start: N#CC(O)(CCN)c1ccc(Cl)cc1

| product | barrier (kJ/mol) | reaction energy (kJ/mol) |
|---|---|---|
| C=CC(O)(C#N)c1ccc(Cl)cc1.N | 284 ± 4 | 92 ± 4 |
| N#C/C(=C\CN)c1ccc(Cl)cc1.O | 319 ± 4 | 50 ± 4 |
| C=N.CC(O)(C#N)c1ccc(Cl)cc1 | 381 ± 9 | 111 ± 4 |
| CCN.N#CC(=O)c1ccc(Cl)cc1 | 409 ± 4 | 75 ± 4 |

Start: Br.CC(=O)/C=C/c1ccc(Cl)cc1

| product | barrier (kJ/mol) | reaction energy (kJ/mol) |
|---|---|---|
| CC(=O)C/C=C1/C=CC(Cl)=CC1Br | 118 ± 4 | 50 ± 4 |
| CC(=O)CC(Br)c1ccc(Cl)cc1 | 123 ± 4 | -68 ± 4 |
| CC(=O)C(Br)Cc1ccc(Cl)cc1 | 171 ± 4 | -67 ± 4 |
| CC(=O)/C=C/C1=CC=C(Cl)CC1Br | 180 ± 4 | 35 ± 4 |
| CC(=O)/C=C/C1=C[C@H](Br)[C@@H](Cl)C=C1 | 201 ± 4 | 48 ± 4 |